Retro-[2+2] cycloaddition, calculated (gas phase, electronic energies; products apart; closed-shell steps only; machine-learned potential)

barrier, reaction energy in kJ/mol
C=C(C)C[C@@H]1CO[C@@H]1CO | C=CCC(=C)C.O=CCO | 287 ± 2 | 26 ± 2
C=C1OCC1NN | C=C=O.C=CNN | 271 ± 2 | 11 ± 2
O=NC1OC(=O)O1 | O=C=O.O=CN=O | 124 ± 2 | -72 ± 9
CCO[C@@]1(C)CO[C@H]1C | C/C=C(/C)OCC.C=O | 281 ± 8 | 49 ± 2
C=C(C)C[C@@H]1CO[C@@H]1CO | C=C(C)C/C=C\CO.C=O | 289 ± 2 | 61 ± 2
C[C@@H]1S[C@]12CCO2 | C=C.CC1SC1=O | 268 ± 2 | 35 ± 2